Computed reactions and their energies (gas phase, electronic energies; products apart; closed-shell steps only; ±0.6 kcal/mol)

# C=CC(CO)/N=C\C

| product | reaction energy (kcal/mol) |
|---|---|
| C=C[CH-]/[NH+]=C\C.C=O | 42.6 |
| C=C[C@@H]1CO[C@@H](C)N1 | -8.5 |
| C=CC(=C)/N=C\C.O | 6.3 |
| C/C=N\[C@@H]1CO[C@@H]1C | 8.0 |
| C/C=N\C1CCOC1 | -6.9 |

---

# C=C1N/C1=C(\C)CCl

| product | reaction energy (kcal/mol) |
|---|---|
| C=C1[C@@H]2N1[C@@]2(C)CCl | 5.2 |

---

# CC(=O)C1CC(N)=CN1

| product | reaction energy (kcal/mol) |
|---|---|
| C=C(N)/C=[NH+]\C=C(\C)[O-] | 20.2 |
| C[C@@]1(O)[C@H]2C[C@]1(N)C=N2 | 25.1 |
| C=C1O[C@@]2(N)CN[C@@H]1C2 | 4.2 |
| C[C@@]1(O)[C@@H]2C=C(N)[C@H]1N2 | 32.4 |
| C[C@@H]1O[C@@]2(N)C=N[C@@H]1C2 | 3.2 |
| CC(=O)C(C)NC=C=N | 25.1 |

---

# CC(=S)C(C)(O)OCCC=O

| product | reaction energy (kcal/mol) |
|---|---|
| CC(=O)C(C)=S.O=CCCO | 9.2 |
| CC(=O)OCCC=O.CC=S | 0.8 |
| CC(=S)C(C)(O)OC/C=C/O | 9.4 |